Calculated reactions (gas phase, electronic energies; closed-shell steps only; ±2 kJ/mol)

**O=C(CCCc1ccccc1)OO**

| product | barrier (kJ/mol) |
|---|---|
| C=C1C=CC=CC1.C=CC(=O)OO | 290 |
| O=C(OO)[C@@H]1CCC2=CCC=C[C@@H]21 | 381 |